Lowest calculated barriers found (gas phase, no zero-point energy; reactants and products apart; closed-shell steps only)

**CO/C(C)=N/N.O=COC=O**
1. CO/C(C)=N/NC=O.O=CO; energy change -15 ± 1 kcal/mol, activation energy 20 ± 1 kcal/mol
2. C=C(OC)N(N)C(O)OC=O; energy change 1 ± 1 kcal/mol, activation energy 42 ± 1 kcal/mol
3. CO/C(C)=N/NOCOC=O; energy change 30 ± 1 kcal/mol, activation energy 74 ± 2 kcal/mol
4. CO/C(CC(O)OC=O)=N/N; energy change -12 ± 1 kcal/mol, activation energy 80 ± 1 kcal/mol
5. C.C/C(=N\N)OC(=O)OC=O; energy change -13 ± 1 kcal/mol, activation energy 90 ± 1 kcal/mol

* * *

**CO[C@@]12C=C=CC[C@@H]1C2**
1. C#C/C=C(\CC=C)OC; energy change -17 ± 1 kcal/mol, activation energy 22 ± 1 kcal/mol
2. C#C/C=C(/CC=C)OC; energy change -14 ± 1 kcal/mol, activation energy 43 ± 1 kcal/mol
3. COC1=CC#CCCC1; energy change -15 ± 1 kcal/mol, activation energy 72 ± 1 kcal/mol

* * *

**CC[C@@H](Cl)[C@H](O)CN**
1. CCC(C=O)CN.Cl; energy change 13 ± 1 kcal/mol, activation energy 53 ± 1 kcal/mol
2. CCCCl.NCC=O; energy change 18 ± 1 kcal/mol, activation energy 94 ± 1 kcal/mol

* * *

**C=[N+]=[N-].[CH2-][S+](C)C**
1. C=NN=C.CSC; energy change -50 ± 1 kcal/mol, activation energy 10 ± 1 kcal/mol
2. C=C.CSC.N#N; energy change -98 ± 1 kcal/mol, activation energy 20 ± 1 kcal/mol
3. C=NNC[S+]([CH2-])C; energy change -14 ± 1 kcal/mol, activation energy 61 ± 1 kcal/mol

* * *

**CCC(C)(N)CC[SiH3]**
1. CC/C(C)=C/C[SiH3].N; energy change 14 ± 1 kcal/mol, activation energy 74 ± 1 kcal/mol
2. C=C(CC)CC[SiH3].N; energy change 17 ± 1 kcal/mol, activation energy 75 ± 1 kcal/mol
3. CC/C(C)=C\C[SiH3].N; energy change 14 ± 1 kcal/mol, activation energy 76 ± 1 kcal/mol
4. C/C=C(\C)CC[SiH3].N; energy change 15 ± 1 kcal/mol, activation energy 77 ± 1 kcal/mol
5. CCC(C)=N.CC[SiH3]; energy change 16 ± 1 kcal/mol, activation energy 84 ± 2 kcal/mol
6. CCC1(N)CC[SiH2]C1.[H][H]; energy change 12 ± 1 kcal/mol, activation energy 85 ± 1 kcal/mol
7. CC.CC(=N)CC[SiH3]; energy change 15 ± 1 kcal/mol, activation energy 99 ± 1 kcal/mol

* * *

**CC#CPCN.CC1C=C(F)N1**
1. C/C(=C\PCN)[C@@H]1C(F)=N[C@H]1C; energy change -43 ± 1 kcal/mol, activation energy 28 ± 1 kcal/mol
2. CC#CPCN[C@@]1(F)C[C@H](C)N1; energy change -34 ± 1 kcal/mol, activation energy 48 ± 1 kcal/mol

* * *

**C=NC(C)CS.OC(O)CCl**
1. C[C@@H](CS)NCO[C@@H](O)CCl; energy change -11 ± 1 kcal/mol, activation energy 29 ± 1 kcal/mol
2. C=N[C@@H](CS)C[C@H](O)CCl.O; energy change -3 ± 1 kcal/mol, activation energy 99 ± 1 kcal/mol

* * *

**CB/C=C(/N)O.N/C(S)=C/CF**
1. C[BH-](/C=C(/N)O)[NH2+]/C(S)=C/CF; energy change -7 ± 1 kcal/mol, activation energy 4 ± 1 kcal/mol

* * *

**Cc1c[nH]cc1Cl**
1. CC1=C(Cl)C=NC1; energy change 12 ± 1 kcal/mol, activation energy 48 ± 1 kcal/mol
2. CC1=C(Cl)CN=C1; energy change 12 ± 1 kcal/mol, activation energy 48 ± 1 kcal/mol

* * *

**CC12CSCN1O2**
1. CC(=O)CSC=N; energy change -39 ± 1 kcal/mol, activation energy 44 ± 1 kcal/mol
2. CC1(O)CSC=N1; energy change -48 ± 1 kcal/mol, activation energy 45 ± 2 kcal/mol
3. CC1=NCS(=O)C1; energy change -27 ± 1 kcal/mol, activation energy 57 ± 2 kcal/mol
4. CC1=CSCN1O; energy change -1 ± 1 kcal/mol, activation energy 64 ± 1 kcal/mol
5. C=C1CSCN1O; energy change 3 ± 1 kcal/mol, activation energy 67 ± 1 kcal/mol

* * *

**C[SiH2][SiH](O)/N=C(/C)P**
1. CC#[N+][SiH]([O-])[SiH2]C.P; energy change 43 ± 1 kcal/mol, activation energy 53 ± 1 kcal/mol
2. C[SiH2][Si@@H](O)N1P[C@@H]1C; energy change -1 ± 1 kcal/mol, activation energy 57 ± 2 kcal/mol
3. C[SiH2][Si@@H](O)N1P[C@H]1C; energy change 0 ± 1 kcal/mol, activation energy 58 ± 2 kcal/mol
4. C=C(P)N[SiH](O)[SiH2]C; energy change 0 ± 1 kcal/mol, activation energy 64 ± 1 kcal/mol

* * *

**C=C(CCCC)C(C)(C)Cl**
1. C=C(C)C(=C)CCCC.Cl; energy change 16 ± 1 kcal/mol, activation energy 47 ± 1 kcal/mol
2. C=C(CCCC)C(C)CCl; energy change 3 ± 1 kcal/mol, activation energy 69 ± 1 kcal/mol